CC(=O)CCF with 16 partners: lowest computed barriers found (electronic energies, gas phase; relative to separate molecules; closed-shell steps only; ±0.6 kcal/mol)

| partner | products | barrier (kcal/mol) | reaction energy (kcal/mol) |
|---|---|---|---|
| formic acid | CC(O)(CCF)OC=O | 10.7 | -8.1 |
| formonitrile oxide | CC1(CCF)OC=NO1 | 16.2 | -34.9 |
| vinyl alcohol | CC(O)(CC=O)CCF | 18.2 | -20.4 |
| dimethylamine | CN(C)C(C)(O)CCF | 29.8 | -8.9 |
| methyl hydroperoxide | COOC(C)(O)CCF | 31.6 | -14.5 |
| water | CC(O)(O)CCF | 33.8 | -10.0 |
| methanol | COC(C)(O)CCF | 34.8 | -10.4 |
| silane | CC(CCF)O[SiH3] | 36.0 | -37.4 |
| 2-methoxybutadiene | COC1=CCC(C)(CCF)OC1 | 37.2 | -19.5 |
| 1-methoxybutadiene | C=CCC(OC)O/C(C)=C\CF | 37.8 | 0.1 |
| hydrogen sulfide | CC(O)(S)CCF | 38.6 | -8.8 |
| aniline | CC(O)(CCF)Nc1ccccc1 | 39.2 | -6.4 |
| pyridine | C[C@]1(CCF)O[C@H]2C=C[C@@H]1N=C2 | 44.8 | 20.9 |
| phosphine | CC(O)(P)CCF | 47.2 | -8.6 |
| pyrrole | CC(O)(CCF)n1cccc1 | 48.4 | -10.7 |
| trimethylamine | COC(C)(CCF)N(C)C | 66.7 | -1.5 |